Calculated start, saddle point and product (gas phase, no zero-point energy; from a machine-learned potential, ±0.03 eV)

C=CC(OC/C=C/CCl)B(O)O → C/C=C\B(O)O.O=C/C=C/CCl

24
reactant, positions in Å
C 1.490 0.974 1.243
C 0.271 1.338 0.841
C -0.094 1.766 -0.553
O -1.006 0.842 -1.190
C -0.577 -0.518 -1.194
C -1.273 -1.318 -0.139
C -0.643 -2.079 0.755
B 1.096 2.149 -1.552
O 1.014 1.776 -2.850
O 2.165 2.908 -1.189
C -1.355 -2.888 1.779
Cl -0.978 -4.633 1.576
H 2.335 0.958 0.568
H 1.670 0.667 2.264
H -0.547 1.310 1.553
H -0.703 2.673 -0.460
H 0.508 -0.594 -1.078
H -0.838 -0.917 -2.177
H -2.356 -1.266 -0.145
H 0.441 -2.126 0.763
H 0.187 1.304 -2.992
H 2.167 3.117 -0.255
H -1.038 -2.636 2.787
H -2.431 -2.783 1.696

24
transition state, 1.79 eV above the reactant
C 1.628 0.263 0.413
C 0.682 1.217 0.789
C 0.143 2.009 -0.215
O -0.735 0.573 -1.356
C -0.325 -0.640 -1.094
C -1.245 -1.417 -0.202
C -0.881 -2.079 0.895
B 1.004 2.634 -1.396
O 0.850 2.250 -2.677
O 1.913 3.612 -1.124
C -1.861 -2.727 1.806
Cl -1.515 -4.478 1.982
H 2.286 0.478 -0.423
H 2.011 -0.452 1.131
H 0.127 1.054 1.705
H -0.775 2.532 0.031
H 0.739 -0.544 -0.376
H 0.127 -1.178 -1.936
H -2.297 -1.341 -0.461
H 0.162 -2.146 1.182
H 0.185 1.544 -2.671
H 1.967 3.810 -0.189
H -1.807 -2.314 2.811
H -2.875 -2.636 1.431

24
product, -0.52 eV relative to the reactant
C 2.355 0.735 1.323
C 1.025 1.416 1.203
C 0.577 2.092 0.133
O -1.569 0.599 -1.963
C -1.177 -0.351 -1.314
C -2.072 -1.276 -0.617
C -1.565 -2.252 0.143
B 1.359 2.327 -1.215
O 0.812 2.057 -2.423
O 2.633 2.825 -1.239
C -2.398 -3.206 0.921
Cl -1.999 -4.886 0.456
H 2.921 0.772 0.394
H 2.955 1.191 2.113
H 0.378 1.321 2.070
H -0.434 2.484 0.203
H 2.223 -0.311 1.600
H -0.100 -0.557 -1.213
H -3.137 -1.120 -0.730
H -0.490 -2.370 0.219
H -0.073 1.671 -2.370
H 2.940 3.051 -0.361
H -2.199 -3.129 1.987
H -3.457 -3.058 0.735

Bond lengths, start to saddle to product (Å; atoms in order): C3–O4 1.45, 2.03, 3.35; C5–H17 1.09, 1.29, 4.48; C1–H17 2.97, 1.44, 1.09


COC1=NOC12CC2 → COC(N=O)=C1CC1 (ring opening)

15
reactant, positions in Å
C 2.163 1.214 1.280
O 1.116 1.083 0.307
C 0.443 -0.045 0.435
N 0.589 -1.031 1.260
O -0.563 -1.733 0.635
C -0.701 -0.622 -0.259
C -1.081 -0.746 -1.690
C -2.008 -0.072 -0.703
H 2.642 2.163 1.074
H 2.869 0.393 1.179
H 1.738 1.205 2.282
H -1.346 -1.740 -2.017
H -0.551 -0.137 -2.405
H -2.112 1.002 -0.739
H -2.878 -0.623 -0.383

15
transition state, 1.97 eV above the reactant
C 2.363 0.878 1.072
O 1.268 0.803 0.155
C 0.353 -0.113 0.480
N 0.203 -0.720 1.635
O -0.607 -1.719 1.349
C -0.698 -0.508 -0.394
C -1.118 -0.269 -1.777
C -2.105 -0.154 -0.618
H 3.083 1.553 0.623
H 2.799 -0.109 1.216
H 2.024 1.267 2.030
H -1.224 -1.126 -2.427
H -0.751 0.630 -2.254
H -2.425 0.829 -0.303
H -2.847 -0.934 -0.529

15
product, 0.85 eV relative to the reactant
C 2.550 0.278 0.941
O 1.439 0.686 0.143
C 0.244 0.138 0.461
N 0.055 -0.126 1.863
O -0.958 -0.740 2.137
C -0.723 -0.008 -0.437
C -1.202 0.197 -1.802
C -2.118 -0.333 -0.697
H 3.431 0.606 0.400
H 2.571 -0.806 1.051
H 2.522 0.741 1.924
H -0.874 -0.493 -2.567
H -1.348 1.217 -2.133
H -2.877 0.328 -0.302
H -2.395 -1.377 -0.727

Changing bonds at start, saddle and product (Å; atoms numbered as listed): O5–C6 1.43, 2.12, 2.69


CCC1=C(C)NCN1O → CCC1=NCNC1(C)O ([1,3] shift of a group)

21
reactant, positions in Å
C -2.014 -0.143 -1.667
C -1.616 0.297 -0.260
C -0.155 0.171 -0.013
C 0.530 -0.609 0.840
C 0.035 -1.598 1.832
N 1.932 -0.444 0.690
C 2.050 0.405 -0.495
N 0.743 1.021 -0.754
O 0.696 2.315 -0.062
H -1.466 0.432 -2.412
H -1.783 -1.197 -1.820
H -3.080 0.003 -1.835
H -2.160 -0.288 0.483
H -1.899 1.341 -0.106
H 0.406 -2.595 1.597
H -1.050 -1.621 1.863
H 0.398 -1.342 2.830
H 2.356 -0.049 1.521
H 2.815 1.169 -0.397
H 2.259 -0.233 -1.353
H 0.591 2.928 -0.795

21
transition state, 1.05 eV above the reactant
C -1.993 -0.215 -1.936
C -1.585 0.011 -0.486
C -0.110 -0.051 -0.288
C 0.566 -0.534 0.861
C 0.001 -1.192 2.064
N 1.862 -0.339 0.686
C 2.053 0.345 -0.589
N 0.728 0.585 -1.082
O 0.493 2.230 0.373
H -1.493 0.504 -2.581
H -1.718 -1.216 -2.270
H -3.069 -0.099 -2.055
H -2.077 -0.714 0.165
H -1.890 1.009 -0.162
H -0.108 -2.264 1.890
H -0.977 -0.780 2.289
H 0.650 -1.049 2.926
H 2.546 -0.399 1.419
H 2.595 1.272 -0.455
H 2.572 -0.323 -1.286
H 0.548 3.179 0.204

21
product, -1.84 eV relative to the reactant
C -2.054 0.250 -1.961
C -1.586 0.051 -0.529
C -0.102 0.018 -0.384
C 0.572 -0.012 0.981
C -0.011 -0.969 1.994
N 1.913 -0.362 0.583
C 2.066 0.045 -0.814
N 0.718 0.103 -1.358
O 0.458 1.289 1.582
H -1.669 1.182 -2.369
H -1.692 -0.556 -2.597
H -3.141 0.270 -2.007
H -1.985 -0.882 -0.122
H -1.968 0.841 0.124
H -0.019 -1.977 1.588
H -1.022 -0.669 2.260
H 0.600 -0.958 2.896
H 2.607 0.018 1.211
H 2.534 1.027 -0.946
H 2.651 -0.684 -1.372
H 0.723 1.942 0.929

Bond lengths, start to saddle to product (Å; atoms in order): N8–O9 1.47, 2.21, 3.18; C4–O9 3.06, 2.81, 1.44